Computed activation energies (gas phase, no zero-point energy; relative to separate molecules; closed-shell steps only)

product, barrier (eV)

# N#CNOCO.OC1=C(F)C1O
N=C(NOCO)[C@@]1(F)C(=O)[C@@H]1O	1.01 ± 0.04  (addition)
N#CNOCO.O=C1[C@@H](O)[C@@H]1F	1.88 ± 0.04  (hydrogen shift, carried by another molecule)

---

# CCN1C=CCCC1
C=C.C=C/C=N/CC	2.67 ± 0.03  (retro-[4+2] cycloaddition)
C1=NCCCC1.C=C	2.72 ± 0.03  (loss of ethylene)
C1=CN=CCC1.CC	3.18 ± 0.09  (loss of ethane)
C=CCC/C=N/CC	3.59 ± 0.03
C=CCCC/N=C\C	3.82 ± 0.09